Calculated reactions (gas phase, electronic energies; products apart; machine-learned potential, ±2 kJ/mol)

reactant: SCC#C[BH:1]O[CH2:2][SH:3]
product: SCC#C[BH-:1]([O+]=[CH2:2])[SH:3]
bonds: broken C2–S3; formed B1–S3
barrier: 150 kJ/mol
reaction energy: 99 kJ/mol

reactant: SCC#CB[O:1][CH2:2][SH:3]
product: SCC#CB[OH:1].[CH2:2]=[S:3]
bonds: broken O1–C2, S3–H4; formed O1–H4
barrier: 206 kJ/mol
reaction energy: 70 kJ/mol

reactant: SC[C:1]#[C:2]BOC[SH:3]
product: SC/[CH:1]=[C:2]1\BOC[S:3]1
bonds: broken S3–H4; formed C1–H4, C2–S3
barrier: 258 kJ/mol
reaction energy: -113 kJ/mol

reactant: SCOB[C:3]#[C:2]C[SH:1]
product: SCO/[BH-]=[CH:3]\[C:2]1=[S+:1]C1
bonds: broken S1–H4; formed S1–C2, C3–H4
barrier: 258 kJ/mol
reaction energy: -17 kJ/mol